Ring closure (ring of 6), calculated (electronic energies, gas phase; closed-shell steps only; from a machine-learned potential)

reaction energy, barrier in kcal/mol
- NC/[NH+]=C/c1cccs1 → C1=CC2[NH2+]CNC=C2S1: 24.5 ± 0.6, 42.9 ± 0.7
- CC(=S)/C(C)=C\C=O → CC1=C(C)SOC=C1: 8.1 ± 0.6, 22.4 ± 0.7
- C=C/C(C)=C(\N=C=O)OCC → CCOC1=NC(=O)CC=C1C: -21.0 ± 0.8, 19.6 ± 0.8
- C/C=C/C#C/C(C)=C(\C)S → CC1=C=C=C[C@@H](C)[C@]1(C)S: 41.5 ± 0.7, 90.4 ± 2.1
- C=C/C(CBr)=[O+]\COC → C[O+]1CC=C(CBr)OC1: 3.4 ± 0.7, 18.0 ± 0.7